Calculated barriers (gas phase, electronic energies; closed-shell steps only; machine-learned potential)

Start: C/N=C1\CN(C)C(Br)=C1C

| product | barrier (kcal/mol) | kind |
|---|---|---|
| C/N=C1\CN=C(Br)C1(C)C | 66.3 ± 2.2 | [1,3] shift of a group |

Start: C=C1CC(=C=S)C1(O)CC

| product | barrier (kcal/mol) | kind |
|---|---|---|
| C=C(CC#CS)C(=O)CC | 27.2 ± 0.7 |  |
| C=C(CC#CS)/C(O)=C/C | 34.5 ± 0.7 |  |
| CC[C@@]12O[C@]1(C)CC2=C=S | 71.7 ± 0.7 |  |

Start: CN/C(O)=C/C=O

| product | barrier (kcal/mol) | kind |
|---|---|---|
| C/N=C(\O)CC=O | 60.9 ± 0.5 | [1,3] hydrogen shift |
| CNC(O)=C=CO | 79.5 ± 0.5 | [1,3] hydrogen shift |

Start: CCC#C/C(C)=C(\N)NC

| product | barrier (kcal/mol) | kind |
|---|---|---|
| CCC=C=C(C)C(=N)NC | 41.1 ± 0.7 | [1,5] hydrogen shift |